Easiest reactions found, calculated (electronic energies, gas phase; products apart; from a machine-learned potential)

reaction, barrier, reaction energy (kcal/mol)
NC1=CCC1>>C=CC(=C)N,35 ± 1,-9 ± 1
NC1=CCC1>>N=C1CCC1,78 ± 1,-5 ± 1
NC1=CCC1>>CCC=C=N,92 ± 1,-1 ± 1
C#CCC1=CC(NC(C)=O)C1>>C#CCC(=C)/C=C/NC(C)=O,28 ± 1,-13 ± 1
C#CCC1=CC(NC(C)=O)C1>>C#CCC(=C)/C=C\NC(C)=O,42 ± 1,-12 ± 1
C#CCC1=CC(NC(C)=O)C1>>C#CCC1=CC(/N=C(\C)O)C1,46 ± 1,+14 ± 1
C#CCC1=CC(NC(C)=O)C1>>C.C#CCC1=CC(N=C=O)C1,86 ± 1,+16 ± 1
C#CCC1=CC(NC(C)=O)C1>>CC(=O)N1C=CCC2=CC1C2,100 ± 2,-1 ± 1
COC(=O)C1=CC(S)C1>>C=C(/C=C/S)C(=O)OC,29 ± 1,-9 ± 1
COC(=O)C1=CC(S)C1>>CO/C(O)=C1/C[C@H]2S[C@@H]12,56 ± 1,+27 ± 1
COC(=O)C1=CC(S)C1>>COC(=O)[C@H]1C[C@@H]2S[C@@H]21,57 ± 1,-2 ± 1
COC(=O)C1=CC(S)C1>>COC(=O)/C(C)=C/C=S,67 ± 1,-13 ± 1
COC(=O)C1=CC(S)C1>>COC(=O)C1=CC=C1.S,73 ± 2,+56 ± 1
CC1=CCC1>>C=CC(=C)C,37 ± 1,-10 ± 1
CC1=CCC1>>C=C=CCC,80 ± 2,+6 ± 1
CC1=CCC1>>C#CC.C=C,80 ± 2,+32 ± 1
CC1=CCC1>>CC1=CC=C1.[H][H],97 ± 1,+71 ± 1
C=C(C)C1C=CC1>>C=C/C=C/C(=C)C,29 ± 1,-16 ± 1
C=C(C)C1C=CC1>>C[C@]12C[C@@H]3C[C@H]1[C@@H]32,64 ± 1,+11 ± 1
C=C(C)C1C=CC1>>CC1(C)[C@H]2C=C[C@H]21,65 ± 1,+16 ± 1
C=C(C)C1C=CC1>>C1=CCC1.C=C=C,71 ± 1,+39 ± 1
C=C(C)C1C=CC1>>C[C@H]1C[C@@H]2C=C[C@H]12,72 ± 1,+6 ± 1
C=C(C)C1C=CC1>>C#CC.C1=CCC1,74 ± 1,+38 ± 1
Clc1ccc(C2C=CC2)cc1>>C=C/C=C/c1ccc(Cl)cc1,29 ± 1,-14 ± 1